[R]C(C)=N with cyclopentadiene (addition): computed barriers for 5 substituents R (gas phase, no zero-point energy; relative to separate molecules; closed-shell steps only; lowest routes found; from a machine-learned potential, ±0.8 kcal/mol)

R = methoxycarbonyl: C1=CCC=C1.COC(=O)C(C)=N → COC(=O)C(C)NC1C=CC=C1

R,barrier / kcal/mol,reaction energy / kcal/mol
methoxy,55,2
trifluoromethoxy,48,-6
H,42,-9
trifluoromethyl,39,-11
methoxycarbonyl,42,-7